Isomers, calculated energies in kcal/mol (gas phase, electronic energies; best shapes found; machine-learned potential, ±0.4 kcal/mol)

O=C1C=C(Cl)CCC1 < CCCC(Cl)=C=C=O < OC1=C=C(Cl)CCC1 < C=CCC(Cl)=C=CO < OC1(Cl)C#CCCC1
0.0, 39.1, 48.9, 53.7, 66.1

---

CNC(=O)C=O < C/N=C(/O)C=O < COC(=N)C=O < CN1C(=O)C1O < C/N=C1\OC1O
0.0, 17.6, 17.8, 39.3, 42.9

---

CS/C(=N/O)C(C)=C=O < CSC(N=O)C(C)=C=O < CSC1C(C)=C([O-])[N+]1=O
0.0, 23.0, 28.8

---

CCCC(=O)Cl < CCC(=O)CCl < CCC(Cl)C=O < CC[C@@H]1O[C@@H]1Cl
0.0, 8.6, 12.6, 32.3